Calculated relative energies of isomers, kcal/mol (gas phase, electronic energies; best shapes found)

| isomer | energy |
|---|---|
| CC1(O)CC=C1C#N | 0.0 |
| CC1=CCC1(O)C#N | 3.3 ± 0.6 |
| C=C1CCC1(O)C#N | 4.9 ± 0.6 |
| C[C@]12CC[C@@]1(C#N)O2 | 11.9 ± 0.6 |
| CC1=[O+][C-](C#N)CC1 | 25.6 ± 0.6 |

---

| isomer | energy |
|---|---|
| O=Cc1nc(O)co1 | 0.0 |
| O=C=NC1(C=O)CO1 | 15.7 ± 0.6 |
| O=C[C@]12NC(=O)[C@H]1O2 | 38.3 ± 0.6 |
| O=CC1=NC1(O)C=O | 42.2 ± 0.6 |
| O=C[C@]12N=C(O)[C@H]1O2 | 61.1 ± 0.6 |

---

| isomer | energy |
|---|---|
| C=CCC(=O)/C=C(/N)C=C | 0.0 |
| C=CC/C(O)=C/C(=N)C=C | 0.2 ± 0.7 |
| C=C=C(N)/C=C(\O)CC=C | 23.8 ± 0.7 |

---

| isomer | energy |
|---|---|
| O=C1CCS1=S | 0.0 |
| C1CC12OSS2 | 36.7 ± 0.4 |
| [S-]S[O+]=C1CC1 | 54.4 ± 2.0 |
| S=[O+]C1([S-])CC1 | 60.2 ± 2.0 |

---

| isomer | energy |
|---|---|
| CCC1(C)CCO[SiH2]1 | 0.0 |
| CCC(C)([SiH3])CC=O | 35.3 ± 0.6 |
| CCC(C)([SiH3])/C=C/O | 42.7 ± 0.6 |
| CCC(C)([SiH3])/C=C\O | 43.9 ± 0.6 |

---

| isomer | energy |
|---|---|
| C/C(O)=C(\O)C#N | 0.0 |
| C=C(O)C(=O)C=N | 7.4 ± 0.5 |
| CC(=O)C(O)=C=N | 19.4 ± 0.5 |
| CC(=O)C1(O)C=N1 | 24.7 ± 0.5 |
| CC1(O)C(=N)C1=O | 50.5 ± 0.5 |

---

| isomer | energy |
|---|---|
| CC1=C(C)OC(C)C1 | 0.0 |
| CC/C=C(/C)C(C)=O | 3.1 ± 0.3 |
| C/C=C\C(C)=C(\C)O | 10.4 ± 0.3 |

---

| isomer | energy |
|---|---|
| CC1(N)OCCC1=N | 0.0 |
| CC(N)C(=N)CC=O | 6.6 ± 0.6 |
| C/C(N)=C1/CCON1 | 42.5 ± 0.6 |
| C[C@]1(N)[C@H]2CCON21 | 51.5 ± 0.6 |

---

| isomer | energy |
|---|---|
| C[C@H]1CPCO[C@]1(C)N | 0.0 |
| CCCPCOC(C)=N | 8.2 ± 0.6 |
| CC(=N)C(C)CPCO | 10.3 ± 0.6 |
| C=PC[C@H](C)[C@@](C)(N)O | 11.2 ± 0.6 |
| C=C(N)OCPCCC | 20.0 ± 0.6 |

---

| isomer | energy |
|---|---|
| CN=C=CC(F)Cl | 0.0 |
| N=C1C[C@H]1[C@@H](F)Cl | 7.0 ± 0.5 |
| FC(Cl)/C=C1/CN1 | 13.3 ± 0.5 |
| F[C@H](Cl)[C@H]1[C@@H]2CN12 | 19.6 ± 0.5 |